Lowest calculated barriers found (gas phase, electronic energies; reactants and products apart; from a machine-learned potential)

reactant: CC(Cl)=C=NN.OC/C=C/NO
product: C[C@H](Cl)/C(=N\N)[C@@H](/C=N/O)CO
reaction energy: -220 ± 4 kJ/mol
barrier: 79 ± 4 kJ/mol

reactant: CC(Cl)=C=NN.OC/C=C/NO
product: C[C@](Cl)(/C=N\N)[C@H](/C=N\O)CO
reaction energy: -198 ± 4 kJ/mol
barrier: 140 ± 4 kJ/mol

reactant: O=C1CC1Br
product: C=CC(=O)Br
reaction energy: -139 ± 1 kJ/mol
barrier: 100 ± 2 kJ/mol

reactant: O=C1CC1Br
product: Br/C=C1/CO1
reaction energy: 40 ± 1 kJ/mol
barrier: 164 ± 9 kJ/mol

reactant: O=C1CC1Br
product: C=C1OC1Br
reaction energy: 32 ± 2 kJ/mol
barrier: 173 ± 9 kJ/mol

reactant: CCN=C=C(NC)C(C)(C)Br
product: CC/N=C(\Br)C(NC)=C(C)C
reaction energy: -47 ± 3 kJ/mol
barrier: 85 ± 3 kJ/mol

reactant: CCN=C=C(NC)C(C)(C)Br
product: CC/N=C\C(=N\C)C(C)(C)Br
reaction energy: -7 ± 3 kJ/mol
barrier: 273 ± 3 kJ/mol

reactant: CCN=C=C(NC)C(C)(C)Br
product: C/N=C/C(C)(C)Br.[C-]#[N+]CC
reaction energy: 35 ± 3 kJ/mol
barrier: 308 ± 3 kJ/mol

reactant: CCN=C=C(NC)C(C)(C)Br
product: CC/N=C/C(=N\C)C(C)(C)Br
reaction energy: -44 ± 3 kJ/mol
barrier: 326 ± 3 kJ/mol

reactant: C[C@H](N)N1OC[C@H]1C=O
product: C=O.CC(N)/N=C/C=O
reaction energy: -105 ± 3 kJ/mol
barrier: 162 ± 9 kJ/mol

reactant: C[C@H](N)N1OC[C@H]1C=O
product: C=O.CC(N)/N=C\C=O
reaction energy: -80 ± 3 kJ/mol
barrier: 167 ± 9 kJ/mol

reactant: CCOC(=C=C=S)NCl
product: C=C.O=C(C=C=S)NCl
reaction energy: 4 ± 3 kJ/mol
barrier: 176 ± 3 kJ/mol

reactant: CCOC(=C=C=S)NCl
product: CCO.S=C=C=C=NCl
reaction energy: 104 ± 3 kJ/mol
barrier: 210 ± 3 kJ/mol

reactant: CCOC(=C=C=S)NCl
product: CCO/C(C#CS)=N/Cl
reaction energy: 12 ± 3 kJ/mol
barrier: 250 ± 3 kJ/mol

reactant: CCOC(=C=C=S)NCl
product: CC=O.S=CC#CNCl
reaction energy: 123 ± 3 kJ/mol
barrier: 270 ± 3 kJ/mol

reactant: CC1=NP(F)C(=O)C1
product: C=C(C)/N=P\F.[C-]#[O+]
reaction energy: 45 ± 2 kJ/mol
barrier: 110 ± 2 kJ/mol

reactant: CC1=NP(F)C(=O)C1
product: CC1=CC(=O)P=N1.F
reaction energy: 170 ± 2 kJ/mol
barrier: 248 ± 2 kJ/mol

reactant: CC1=NP(F)C(=O)C1
product: CC(=C/C=O)/N=P/F
reaction energy: 30 ± 2 kJ/mol
barrier: 254 ± 2 kJ/mol

reactant: CC1=NP(F)C(=O)C1
product: CC(C=C=O)/N=P\F
reaction energy: 63 ± 2 kJ/mol
barrier: 271 ± 2 kJ/mol

reactant: CC1=NP(F)C(=O)C1
product: C=C1CC(=O)P=N1.F
reaction energy: 168 ± 2 kJ/mol
barrier: 274 ± 2 kJ/mol

reactant: CC1=NP(F)C(=O)C1
product: C=C1CC(=O)P(F)N1
reaction energy: -11 ± 2 kJ/mol
barrier: 281 ± 2 kJ/mol

reactant: CC1=NP(F)C(=O)C1
product: CC(=C/C=O)/N=P\F
reaction energy: 31 ± 2 kJ/mol
barrier: 290 ± 2 kJ/mol

reactant: CC1=NP(F)C(=O)C1
product: Cc1cc(O)p(F)n1
reaction energy: 16 ± 2 kJ/mol
barrier: 296 ± 2 kJ/mol

reactant: C/C=C/CF.C=C(O)SOC
product: COSC(=O)CC(C)CCF
reaction energy: -170 ± 3 kJ/mol
barrier: 106 ± 3 kJ/mol

reactant: C/C=C/CF.C=C(O)SOC
product: CCC(CF)CC(=O)SOC
reaction energy: -170 ± 3 kJ/mol
barrier: 111 ± 3 kJ/mol

reactant: C/C=C/CF.C=C(O)SOC
product: C=C[C@H](CF)[C@](C)(O)SOC
reaction energy: -80 ± 3 kJ/mol
barrier: 185 ± 3 kJ/mol

reactant: C/C=C/CF.C=C(O)SOC
product: C=C(OC(C)CCF)SOC
reaction energy: -62 ± 3 kJ/mol
barrier: 202 ± 3 kJ/mol

reactant: O=C1CC1Cc1ccccc1
product: C=CCc1ccccc1.[C-]#[O+]
reaction energy: -73 ± 2 kJ/mol
barrier: 151 ± 2 kJ/mol

reactant: O=C1CC1Cc1ccccc1
product: CC(=O)/C=C/c1ccccc1
reaction energy: -126 ± 2 kJ/mol
barrier: 213 ± 9 kJ/mol

reactant: O=C1CC1Cc1ccccc1
product: C=C1C=CC=CC1OC1=CC1
reaction energy: 262 ± 2 kJ/mol
barrier: 322 ± 2 kJ/mol

reactant: O=C1CC1Cc1ccccc1
product: O=C1[C@H]2[C@H]3C=CCC=C3C[C@@H]12
reaction energy: 74 ± 2 kJ/mol
barrier: 377 ± 2 kJ/mol

reactant: CC(=O)C1CC1=O
product: C/C(O)=C/C=C=O
reaction energy: -43 ± 1 kJ/mol
barrier: 100 ± 1 kJ/mol

reactant: CC(=O)C1CC1=O
product: C=CC(C)=O.[C-]#[O+]
reaction energy: -71 ± 1 kJ/mol
barrier: 202 ± 8 kJ/mol

reactant: CC(=O)C1CC1=O
product: CC(=O)/C=C/C=O
reaction energy: -80 ± 1 kJ/mol
barrier: 213 ± 1 kJ/mol

reactant: CC(=O)C1CC1=O
product: C/C(O)=C1\CC1=O
reaction energy: 63 ± 1 kJ/mol
barrier: 260 ± 1 kJ/mol

reactant: CC(=O)C1CC1=O
product: C=C=O.OC1=CC1
reaction energy: 223 ± 1 kJ/mol
barrier: 278 ± 1 kJ/mol

reactant: CC(=O)C1CC1=O
product: C=C(O)C1CC1=O
reaction energy: 56 ± 1 kJ/mol
barrier: 288 ± 1 kJ/mol

reactant: C/N=C(/C)C=N.O=C1ON1PS
product: C/N=C(/C)C=N.O=C(O)N=[PH]=S
reaction energy: -235 ± 4 kJ/mol
barrier: -9 ± 4 kJ/mol

reactant: CN=C=C(C)N(C)C=O
product: C[N-]c1oc[n+](C)c1C
reaction energy: 44 ± 3 kJ/mol
barrier: 68 ± 3 kJ/mol

reactant: CN=C=C(C)N(C)C=O
product: C/N=C1\OC(C)N=C1C
reaction energy: -125 ± 3 kJ/mol
barrier: 259 ± 3 kJ/mol

reactant: CN=C=C(C)N(C)C=O
product: C=NC=O.CC#CNC
reaction energy: 170 ± 3 kJ/mol
barrier: 293 ± 3 kJ/mol

reactant: CN=C=C(C)N(C)C=O
product: CC#CNC.CN=C=O
reaction energy: 86 ± 3 kJ/mol
barrier: 303 ± 3 kJ/mol

reactant: CN=C=C(C)N(C)C=O
product: C=C1/C(=N\C)C(O)N1C
reaction energy: 47 ± 3 kJ/mol
barrier: 312 ± 3 kJ/mol

reactant: CN(O)/C=N/C(=O)N=N
product: CN(O)CN=C=O.N#N
reaction energy: -223 ± 3 kJ/mol
barrier: 95 ± 3 kJ/mol

reactant: CN(O)/C=N/C(=O)N=N
product: CN(O)/C=N/[C]O.N#N
reaction energy: -33 ± 3 kJ/mol
barrier: 105 ± 3 kJ/mol

reactant: CN(O)/C=N/C(=O)N=N
product: C=N/C=N/C(=O)N=N.O
reaction energy: -27 ± 3 kJ/mol
barrier: 317 ± 3 kJ/mol